[3,3] sigmatropic shift, calculated barrier (gas phase, no zero-point energy; machine-learned potential)

(barrier; kcal/mol)
C=CCCN=S>>C=CCSN=C  12.2 ± 2.0
C=C=NOC(=O)/N=C/N=C>>C=N/C=N/C(=O)OCC#N  19.9 ± 0.7
C=C=C1CC1/C(Br)=C\OC>>COC1CC#CCC=C1Br  28.0 ± 0.7
C=NC(O)(CN)C(=O)/N=C/C>>CC(C/N=C(\O)CN)N=C=O  28.4 ± 0.8
C=CC1CSN1C(C)=S>>C/C1=N\SC/C=C/CS1  28.8 ± 0.7
C=COC(C)(C)C#CC>>CC(C)=C=C(C)CC=O  29.1 ± 0.4
C=C=COC(C)=S>>C#CCSC(C)=O  31.7 ± 0.6
C=C=NCOC(=O)C(=O)N=O>>C=NC(=C)OC(=O)C(=O)N=O  38.5 ± 2.1
C=NOCC#C[C@@H]1C[C@H]1C>>C=C=C(CN=O)[C@@H]1C[C@H]1C  39.9 ± 0.7
COCC(C=N)OC=S>>COC/C=C\NSC=O  43.6 ± 0.7
O=C=N[C@@]12C=C1[C@H]2O>>N#CO[C@]12C=C1[C@@H]2O  44.9 ± 0.6
C#CCC/C=N\C>>C=C=CN(C)C=C  44.9 ± 0.5